Loss of acetylene: 5 computed examples (electronic energies, gas phase; products apart; closed-shell steps only; machine-learned potential, ±0.5 kcal/mol)

reaction energy, barrier in kcal/mol
C=C=C=CSC=C → C#C.C=C=CC=S: 25.0, 60.9
C#C[C@]1(O)OCC[C@H]1C → C#C.CC1CCOC1=O: -0.1, 62.6
C=CCC#CSC → C#C.C=C=CSC: 38.4, 71.8
C=CC/C(C)=C(/N)CC → C#C.C=C(C)C(N)CC: 42.1, 74.4
C=CC(O)(Cl)C#CC → C#C.CC=C=C(O)Cl: 42.8, 74.4